Easiest reactions found, calculated (gas phase, electronic energies; products apart; ±3 kJ/mol)

C/C(F)=[O+]/C(C)(C)C
1. C/C(F)=[O+]/CC(C)C; ΔE 35 kJ/mol, Ea = 101 kJ/mol
2. C=C(F)[OH+]C(C)(C)C; ΔE 132 kJ/mol, Ea = 324 kJ/mol  ([1,3] hydrogen shift)

C/C=C\SC(C)(O)OCCl
1. CC(=O)OCCl.CCC=S; ΔE -10 kJ/mol, Ea = 147 kJ/mol
2. C/C=C\S.CC(=O)OCCl; ΔE -8 kJ/mol, Ea = 178 kJ/mol
3. C/C=C\SC(C)=O.OCCl; ΔE 2 kJ/mol, Ea = 187 kJ/mol
4. C[C@@H](Cl)[C@H]1CO[C@@](C)(O)S1; ΔE -86 kJ/mol, Ea = 231 kJ/mol

CN/C(=N\C(C)C)OC
1. CNC(=O)N(C)C(C)C; ΔE -90 kJ/mol, Ea = 229 kJ/mol  ([1,3] shift of a group)
2. C.C/C=N/C(=N/C)OC; ΔE 76 kJ/mol, Ea = 247 kJ/mol  (loss of methane)
3. C=O.CN[C]NC(C)C; ΔE 176 kJ/mol, Ea = 325 kJ/mol  (loss of formaldehyde)
4. C.C/C=N/C(=N\C)OC; ΔE 66 kJ/mol, Ea = 338 kJ/mol  (loss of methane)